Lowest calculated barriers found (gas phase, no zero-point energy; from a machine-learned potential, ±3 kJ/mol)

C#CN1SBOC1(C)CCl

| product | reaction energy (kJ/mol) | barrier (kJ/mol) | kind |
|---|---|---|---|
| C#CN(SBO)/C(C)=C/Cl | 44 | 176 |  |
| C=C=NSBOC(=C)CCl | 18 | 181 |  |
| C#CN(SBO)C(=C)CCl | 39 | 186 |  |
| C=C=NSBO/C(C)=C\Cl | 7 | 194 |  |
| C#CNSBO/C(C)=C/Cl | 84 | 246 |  |
| C#CNSBOC(=C)CCl | 88 | 249 |  |
| ClCC12CC[C]N1SBO2 | -20 | 249 |  |
| C=C=NSBO/C(C)=C/Cl | 12 | 266 |  |